Isomers, calculated energies in kJ/mol (gas phase, no zero-point energy; best shapes found; from a machine-learned potential, ±2 kJ/mol)

C=NC/C(=C\C)CC(N)Cl  0
C/C=C1/CC(Cl)NN(C)C1  37
C=C(CC)CC(Cl)/N=N/C  65
CC[C@@]12C[C@@H](Cl)N1N(C)C2  140
C/C=C1/C[C-](Cl)[NH2+]N(C)C1  280
C/C=C1/C[C-](Cl)N[NH+](C)C1  311

C=C/C=C/CC(=O)C=O  0
O=C1CC=C2CCC1O2  12
O=C1CCC2=CCC1O2  20
O=C1CC=C=CCC1O  50
CC=C=CCC(=O)C=O  57
O[C@@H]1C=CC2=CC[C@@]21O  99

CC[SiH](C)OPSC[SiH3]  0
CC[SiH2]COPS[SiH2]C  91
CC[SiH](COP)SC[SiH3]  188
CC[SiH2]COPSC[SiH3]  210

CC(CN)CC(=O)Cl  0
NC[C@@H]1CO[C@@H](Cl)C1  43
NCC(CCl)CC=O  54
C=C(CN)CC(O)Cl  78
NCC(/C=C\Cl)CO  104